Lowest calculated barriers found (electronic energies, gas phase; reactants and products apart; from a machine-learned potential, ±0.8 kcal/mol)

Reactions of CC(=S)C1(S)CCC(=O)B1N

| product | reaction energy (kcal/mol) | barrier (kcal/mol) |
|---|---|---|
| CC(=S)C1(CCC=O)SB1N | +4.0 | 46.7 |
| CC(=S)/C(S)=C\CC(=O)BN | +23.9 | 61.7 |
| CC(=S)C1(S)CC=C(O)B1N | +2.5 | 74.2 |
| C=CC(S)(B(N)C=O)C(C)=S | +22.9 | 78.0 |

Reactions of CCC(=S)BS.O=CCSCF

| product | reaction energy (kcal/mol) | barrier (kcal/mol) |
|---|---|---|
| CCC(=S)B(S)OCCSCF | -51.3 | 12.3 |
| CCC(=S)BSC(O)CSCF | -16.4 | 31.8 |
| CCC(BS)SO/C=C/SCF | +6.0 | 38.2 |

Reactions of OC1N=CSN1.S=C1CCCP1

| product | reaction energy (kcal/mol) | barrier (kcal/mol) |
|---|---|---|
| OC1=N[C@H]([C@@]2(S)CCCP2)SN1 | -28.9 | 33.4 |

Reactions of C/N=C(\O)C(O)OC

| product | reaction energy (kcal/mol) | barrier (kcal/mol) |
|---|---|---|
| CNC(=O)C=O.CO | +2.8 | 36.1 |
| C/N=C(\O)C=O.CO | +13.7 | 52.1 |
| COC=O.O.[C-]#[N+]C | +24.5 | 57.5 |
| C=O.CN/C(O)=C\O | +33.2 | 65.0 |
| C=O.CN/C(O)=C/O | +30.8 | 65.4 |
| CN/C(O)=C(/O)OC | +17.4 | 78.4 |